Computed reactions, easiest found (gas phase, electronic energies; products apart; closed-shell steps only; ±3 kJ/mol)

N=C1N=CC(NCN)O1
1. NC/N=C/C=N\C(N)=O; reaction energy -25 kJ/mol   Ea = 172 kJ/mol
2. N=C(O)/N=C\C=N\CN; reaction energy 47 kJ/mol   Ea = 194 kJ/mol
3. N=C=NCC(=O)NCN; reaction energy -42 kJ/mol   Ea = 211 kJ/mol
4. C=N.N=C1N=CC(N)O1; reaction energy 81 kJ/mol   Ea = 275 kJ/mol
5. N=C(O)/N=C\C=N/CN; reaction energy 59 kJ/mol   Ea = 292 kJ/mol
6. N#C/N=C\C(O)NCN; reaction energy 64 kJ/mol   Ea = 308 kJ/mol

N=CN1CCC1(F)F
1. F.N=CN1CC=C1F; reaction energy 144 kJ/mol   Ea = 266 kJ/mol  (loss of hydrogen fluoride)
2. C#N.FC1(F)CCN1; reaction energy 63 kJ/mol   Ea = 302 kJ/mol  (loss of hydrogen cyanide)